Addition: 4 computed examples (gas phase, no zero-point energy; relative to separate molecules; closed-shell steps only; from a machine-learned potential, ±0.03 eV)

(barrier, reaction energy; eV)
C=P.N#CCC1CN1 → C=PC(=N)CC1CN1: 1.73, -0.35
C#CC1CN1.C=CC(=C)OC → C=C=C(CC(=C)C1CN1)OC: 1.92, -0.91
C=C/C=C/OC.FC1CN1 → C/C=C\[C@H](OC)[C@@]1(F)CN1: 2.33, -0.97
C1=CCC=C1.O=CC1CN1 → O=C[C@H]1N[C@@H]1[C@H]1C=CCC1: 2.57, -0.98